Lowest calculated barriers found (electronic energies, gas phase; products apart; closed-shell steps only)

From CS/C=C\C=C\c1ccc(F)cc1

| product | reaction energy (eV) | barrier (eV) | kind |
|---|---|---|---|
| C.Fc1ccc(C=C=CC=S)cc1 | 1.30 ± 0.04 | 3.47 ± 0.10 | loss of methane |